Calculated reactions, lowest barriers found (electronic energies, gas phase; relative to separate molecules; ±0.03 eV)

{"reactant": "C#CC/N=N/C.N=C1BSC1", "reactions_ev": [{"product": "C/N=N/C=C=CC1(N)BSC1", "barrier": 0.91, "reaction_energy": -1.02, "type": "addition"}, {"product": "C/N=N/C/C=C/NC1=CSB1", "barrier": 2.05, "reaction_energy": -1.09, "type": "addition"}]}